Calculated reactions, lowest barriers found (electronic energies, gas phase; reactants and products apart; closed-shell steps only)

{"reactant": "C/N=C(\\Br)NO.CCC(=N)S", "reactions_kcal_mol": [{"product": "CCC(=S)NC(Br)(NC)NO", "barrier": 11.4, "reaction_energy": -20.4, "error": 0.8, "type": "addition"}, {"product": "C=N[C@](Br)(NO)[C@@](N)(S)CC", "barrier": 39.2, "reaction_energy": -7.4, "error": 0.8, "type": "addition"}, {"product": "CCC(=N)N(O)/C(Br)=N/C.S", "barrier": 46.8, "reaction_energy": 0.8, "error": 0.8}]}
{"reactant": "CC(C)(O)C1(C)CCCCO1", "reactions_kcal_mol": [{"product": "C=C(C)C1(C)CCCCO1.O", "barrier": 75.4, "reaction_energy": 17.6, "error": 0.4, "type": "loss of water"}, {"product": "C/C(=C\\CCCO)C(C)(C)O", "barrier": 79.2, "reaction_energy": 15.0, "error": 0.5}, {"product": "CC(CCCC=O)C(C)(C)O", "barrier": 91.7, "reaction_energy": 6.4, "error": 2.1}, {"product": "C.CC(=O)C1(C)CCCCO1", "barrier": 91.9, "reaction_energy": 9.7, "error": 0.5, "type": "loss of methane"}, {"product": "CC(C)=O.CC1CCCCO1", "barrier": 93.0, "reaction_energy": 10.4, "error": 0.4, "type": "loss of acetone"}]}
{"reactant": "CCCC1(CC)C[SiH2]1", "reactions_kcal_mol": [{"product": "C/C=C(\\C[SiH3])CCC", "barrier": 48.5, "reaction_energy": -11.8, "error": 0.6}, {"product": "CC/C=C(\\CC)[SiH2]C", "barrier": 61.0, "reaction_energy": -19.7, "error": 2.1}, {"product": "C/C=C(/CCC)[SiH2]C", "barrier": 61.5, "reaction_energy": -19.9, "error": 2.1}, {"product": "C=[SiH2].CC/C=C\\CC", "barrier": 78.7, "reaction_energy": 33.7, "error": 2.1}]}